Calculated reactions, lowest barriers found (gas phase, electronic energies; reactants and products apart; machine-learned potential)

# C#[N+][O-].C=CC/C=C/O

| product | reaction energy (kJ/mol) | barrier (kJ/mol) |
|---|---|---|
| C=CC[C@@H]1C=NO[C@H]1O | -213 ± 3 | 52 ± 3 |
| C=CC/C=C/O/C=N\O | -101 ± 3 | 121 ± 3 |

# C#[N+][O-].O/C=C/C(F)F

| product | reaction energy (kJ/mol) | barrier (kJ/mol) |
|---|---|---|
| O[C@@H]1ON=C[C@H]1C(F)F | -203 ± 3 | 52 ± 3 |
| O/N=C\O/C=C/C(F)F | -97 ± 3 | 132 ± 3 |
| C=[N+]([O-])C(O)C=C(F)F | -66 ± 3 | 178 ± 3 |
| [O-][N+]#CC(O)CC(F)F | -93 ± 3 | 218 ± 3 |

# C#[N+][O-].CS/C=C/O

| product | reaction energy (kJ/mol) | barrier (kJ/mol) |
|---|---|---|
| CS[C@@H]1ON=C[C@H]1O | -178 ± 2 | 60 ± 2 |
| C#N.CS(=O)/C=C/O | -149 ± 2 | 195 ± 2 |

# C#[N+][O-].C=CO

| product | reaction energy (kJ/mol) | barrier (kJ/mol) |
|---|---|---|
| OC1CC=NO1 | -210 ± 2 | 50 ± 2 |
| O=CC/C=N\O | -174 ± 2 | 54 ± 2 |
| OC1C=NOC1 | -171 ± 2 | 70 ± 2 |
| C=CO/C=N\O | -99 ± 2 | 120 ± 2 |
| C=[N+]([O-])CC=O | -106 ± 2 | 145 ± 2 |

# C#[N+][O-].O/C=C/[SiH3]

| product | reaction energy (kJ/mol) | barrier (kJ/mol) |
|---|---|---|
| C=NO[SiH2]/C=C/O | -250 ± 2 | 77 ± 2 |
| O/N=C\O/C=C/[SiH3] | -97 ± 2 | 127 ± 2 |
| C=[N+]([O-])C([SiH3])C=O | -96 ± 2 | 145 ± 2 |
| C=[N+]([O-])O/C=C/[SiH3] | 48 ± 2 | 234 ± 9 |

# C=CO.c1ccoc1

| product | reaction energy (kJ/mol) | barrier (kJ/mol) |
|---|---|---|
| O[C@@H]1C[C@H]2C=C[C@@H]1O2 | -46 ± 1 | 118 ± 1 |
| O[C@@H]1C[C@@H]2C=C[C@H]1O2 | -38 ± 1 | 119 ± 1 |
| O=CCC1CC=CO1 | -64 ± 1 | 144 ± 1 |
| O=CCC1C=COC1 | -56 ± 1 | 153 ± 1 |
| O=CCC1C=CCO1 | -51 ± 1 | 196 ± 1 |
| C=COC1CC=CO1 | -16 ± 1 | 230 ± 1 |